Partners for CSCO: lowest computed barriers found (gas phase, no zero-point energy; reactants and products apart)

formonitrile oxide: CSCO/C=N\O, barrier 26.7 ± 0.5 kcal/mol, ΔE -26.2 ± 0.5 kcal/mol
methylborane: C.C[S+]1[BH2-]C1O, barrier 32.6 ± 0.4 kcal/mol, ΔE -12.6 ± 0.4 kcal/mol
hydrogen fluoride: CSCF.O, barrier 42.9 ± 0.4 kcal/mol, ΔE 1.2 ± 0.3 kcal/mol
cyclopentadiene: CSCOC1C=CCC1, barrier 45.9 ± 0.6 kcal/mol, ΔE -11.8 ± 0.6 kcal/mol
1-methoxybutadiene: C/C=C\[C@@H](OC)[C@@H](O)SC, barrier 49.2 ± 0.7 kcal/mol, ΔE -20.6 ± 0.7 kcal/mol